Easiest calculated reactions found for FC(F)(F)Oc1ccccc1, by partner (gas phase, no zero-point energy; relative to separate molecules; ±4 kJ/mol)

| partner | products | barrier (kJ/mol) | reaction energy (kJ/mol) |
|---|---|---|---|
| dimethylborane | CB(C)[C@@H]1C=C[C@@H](OC(F)(F)F)C=C1 | 172 | 0 |
| phosphaethene | FC(F)(F)OC1=C[C@H]2C=C[C@@H]1PC2 | 80 | -31 |
| 1,3-butadiene | C=C[C@H]1C[C@@]2(OC(F)(F)F)C=C[C@@H]1C=C2 | 151 | 18 |
| hydroxyborane | OBC1C=C(OC(F)(F)F)C=CC1 | 158 | 4 |
| methylborane | CB[C@@H]1C=C[C@@H](OC(F)(F)F)C=C1 | 162 | -2 |